Calculated reactions, lowest barriers found (gas phase, electronic energies; products apart)

**CC(C)(N)C(Br)=C=O**
* CC(=O)/C(Br)=C(\C)N, reaction energy -82 ± 2 kJ/mol   barrier 230 ± 2 kJ/mol  ([1,3] shift of a group)
* CC1(C)NC(=O)C1Br, reaction energy -82 ± 2 kJ/mol   barrier 251 ± 2 kJ/mol
* CC1(C)NC1(Br)C=O, reaction energy 19 ± 2 kJ/mol   barrier 274 ± 9 kJ/mol
* C=C(C)C(Br)=C=O.N, reaction energy 63 ± 2 kJ/mol   barrier 292 ± 2 kJ/mol  (loss of ammonia)

**O=C1CN2OC[SiH2]C12**
* C1O[SiH2]1.O=C1C=NC1, reaction energy -19 ± 2 kJ/mol   barrier 191 ± 2 kJ/mol
* O=C1C=NC1[SiH2]CO, reaction energy -98 ± 2 kJ/mol   barrier 212 ± 2 kJ/mol
* O=C1C=[NH+]C1[SiH2]C[O-], reaction energy 97 ± 3 kJ/mol   barrier 279 ± 2 kJ/mol

**C=CC(N)/C=C/C(=C)F**
* N[C@@H]1[C@H]2C=C(F)CC[C@@H]12, reaction energy -50 ± 3 kJ/mol   barrier 191 ± 3 kJ/mol
* N[C@@H]1[C@@H]2C=C(F)CC[C@H]12, reaction energy -44 ± 3 kJ/mol   barrier 194 ± 3 kJ/mol
* C=C/C(N)=C\C=C(/C)F, reaction energy -45 ± 3 kJ/mol   barrier 303 ± 3 kJ/mol  ([1,5] hydrogen shift)
* C#C.C=C(F)C/C=C/N, reaction energy 161 ± 3 kJ/mol   barrier 304 ± 3 kJ/mol  (loss of acetylene)
* C=C1[C@@H](N)[C@@H]1/C=C(\C)F, reaction energy 80 ± 3 kJ/mol   barrier 340 ± 3 kJ/mol
* C=C=C=CC(N)C=C.F, reaction energy 155 ± 3 kJ/mol   barrier 361 ± 3 kJ/mol  (loss of hydrogen fluoride)
* NC1C=C=C(F)CCC1, reaction energy 46 ± 3 kJ/mol   barrier 368 ± 3 kJ/mol

**C=CC(O)/C=C/C(=O)C(C)C**
* CC(C)C1=C[C@@H]2[C@H](O)[C@@H]2CO1, reaction energy 23 ± 2 kJ/mol   barrier 214 ± 2 kJ/mol
* C=C[C@@]1(O)C[C@H]1C(=O)C(C)C, reaction energy 13 ± 2 kJ/mol   barrier 236 ± 2 kJ/mol
* C/C=C(O)\C=C\C(=O)C(C)C, reaction energy -41 ± 2 kJ/mol   barrier 331 ± 2 kJ/mol  ([1,3] hydrogen shift)
* C=CC(=O)C(C)C.C=CC=O, reaction energy 56 ± 2 kJ/mol   barrier 374 ± 2 kJ/mol